Isomers, calculated energies in kcal/mol (gas phase, no zero-point energy; best shapes found; ±0.5 kcal/mol)

CC#C/C=C(\F)Cl < C=C=C=CC(F)Cl < CC=C=C=C(F)Cl < F/C(Cl)=C\C1=CC1 < CC1=CC/1=C(/F)Cl
0.0, 11.0, 14.1, 21.3, 26.3

C/N=N/C(C)=C/N < CN/N=C(/C)C=N < CC1=NN(C)C1N < C=C1NN(C)C1N < CC1[N-]N(C)C1=[NH2+]
0.0, 4.3, 9.9, 19.6, 36.0